Loss of ammonia: 14 computed examples (gas phase, no zero-point energy; closed-shell steps only; machine-learned potential, ±0.6 kcal/mol)

(barrier; kcal/mol)
NC(=O)Cc1ccccc1 → N.O=C=Cc1ccccc1: 79.1
COCC(N)=O → N.O=C1COC1: 87.8
CO[C@H](N)[C@@H]([SiH3])S → CO/C=C(/[SiH3])S.N: 64.8
C[C@]1(N)CSC[C@@H]1CN → C=C1CSCC1CN.N: 75.8
NC(=O)CC(F)(F)F → N.O=C=CC(F)(F)F: 74.7
C[C@H]1[C@H](CN)S[SiH2]N1C → C=C1S[SiH2]N(C)C1C.N: 69.0
NC(=O)COC(F)(F)F → N.O=C=COC(F)(F)F: 78.7
CC(C)(C)CC(N)=O → CC(C)(C)C=C=O.N: 75.3
CCCNC(N)C(C)C → CCCNC=C(C)C.N: 68.5
COCC(N)=O → COC=C=O.N: 78.4
CC(N)(O)C(S)=C=O → CC(=O)C(S)=C=O.N: 38.2
CN(C)CC(N)=O → CN(C)C=C=O.N: 80.9
BOC/C=N/CN → BO/C=C\N=C.N: 69.9
N=C(N)/C(=C/N)C1=CC1 → N.N#C/C(=C/N)C1=CC1: 65.0